Computed activation energies (gas phase, electronic energies; closed-shell steps only; ±0.02 eV)

reactant: CCCC([SiH3])CCS
product: C=CC([SiH3])CCC.S
barrier: 2.99 eV

reactant: CCCC([SiH3])CCS
product: C=S.CCCC(C)[SiH3]
barrier: 3.47 eV

reactant: CCCC([SiH3])CCS
product: CCCC(CC)[SiH2]S
barrier: 3.57 eV